Calculated relative energies of isomers, kcal/mol (gas phase, electronic energies; best shapes found; from a machine-learned potential)

CNC1CNC=N1  0.0
NCC1N=CCN1  0.1 ± 0.5
C1N[C@H]2CN[C@@H]1N2  4.7 ± 0.5
N/C=C/N=C\CN  14.8 ± 0.5
N=CC/N=C\CN  18.7 ± 0.5
C=NC(CN)N=C  21.7 ± 0.5

CO[C@H]1N/C(=C(\C)O)[C@H]1C=N  0.0
COC1NC(=C(\C)O)/C1=C\N  2.1 ± 0.8
CO/C=C(C=[NH2+])/C([NH-])=C(/C)O  30.4 ± 2.1

C=C=CN=C=O  0.0
C=C1C=NC1=O  5.5 ± 0.5
C#CC(=O)N=C  19.8 ± 0.5

O=C[C@]1(O)C[C@@H](F)OCN1  0.0
C=N[C@](O)(C=O)C[C@H](O)F  5.5 ± 0.7
NCOC(F)CC(=O)C=O  8.2 ± 0.7
O=CC(O)(/C=C/F)NCO  22.3 ± 0.7

NC(N)(S)C=O  0.0
NC1(N)SC1O  3.4 ± 0.4
NC([NH3+])([S-])C=O  11.6 ± 0.4

C=C1CCC(S)C1  0.0
C=C(CC)CC=S  14.6 ± 0.5
CC1(/C=C/S)CC1  20.1 ± 0.5
CC1(CC=S)CC1  20.3 ± 0.5
CC12C[CH-][SH+]C1C2  74.4 ± 0.5